Calculated reactions (gas phase, electronic energies; from a machine-learned potential)

reactant: C[C:1]1([C:2](=O)N=[O:3])OCN[NH:4]1
product: C[C:1]1=[N:4]NCO1.O=[C:2]=N[OH:3]
bonds: broken C1–C2, N4–H5; formed O3–H5
barrier: 0.99 ± 0.03 eV

reactant: CC1(C(=O)N=O)N[NH:1][CH2:2][O:3]1
product: CC(N[N:1]=[CH2:2])(C(=O)N=O)[OH:3]
bonds: broken N1–H4, C2–O3; formed O3–H4
barrier: 2.01 ± 0.09 eV